Isomers, calculated energies in kcal/mol (gas phase, electronic energies; best shapes found; machine-learned potential, ±0.5 kcal/mol)

isomer,energy
CC(C)(Cl)C(=N)Cl,0.0
C=C(C)C(N)(Cl)Cl,10.5
C[C@@]1(Cl)C[C@]1(N)Cl,17.6

isomer,energy
O=C=NC(=O)C1=NC1,0.0
O=C=NC1=C2CN2O1,82.1
O=C1N=C2ON3CC123,99.8